[1,2] shift of a group, calculated (electronic energies, gas phase; closed-shell steps only)

barrier, reaction energy in kcal/mol
CS[C@@]1(N=O)NNC[C@@H]1S → CSN([O-])C1=[NH+]NCC1S: 23.1 ± 0.7, -0.1 ± 0.7
COC(=O)c1c[n+](C)[c-]n1C → C/N=C1\C=C(C(=O)OC)N1C: 87.2 ± 0.8, 24.0 ± 0.8
C=NN(C#N)C=O → C=[N+](C=O)N=C=[N-]: 48.8 ± 0.5, 17.7 ± 0.5
C[SiH2]/C(Cl)=N/OCF → C[SiH2]N([C]Cl)OCF: 36.1 ± 0.6, 32.7 ± 0.6
CC(C)(CS)ON → CC(C)(CS)[NH2+][O-]: 61.9 ± 2.1, 11.2 ± 0.5
O=[N+]([O-])/C=C\Br → O=NO/C=C\Br: 56.1 ± 0.4, -4.6 ± 0.4
OCP1C[C@@H]2N[C@@H]2N1 → C=P1(O)CC2NC2N1: 69.6 ± 0.6, -6.5 ± 0.6
N#C/C=C\Br → [C-]#[N+]/C=C\Br: 59.7 ± 0.3, 22.8 ± 0.3
SC(Cl)C#CBr → S/C=C(/Cl)[C]Br: 47.6 ± 0.5, 22.3 ± 0.4
C=CC1(SOC)CCO1 → C=C[C-]1CCO[S+]1OC: 39.7 ± 0.6, 12.9 ± 0.7